Calculated reaction energies (gas phase, electronic energies; relative to separate molecules; ±0.6 kcal/mol)

C=CC=C.N#CC[SiH3]

| product | reaction energy (kcal/mol) |
|---|---|
| C/C=C\C[SiH2]CC#N | -31.8 |
| [SiH3]CC1=NCC=CC1 | -21.6 |
| C=CC(C)N=C=C[SiH3] | +3.3 |
| C=CCCN=C=C[SiH3] | +4.9 |
| C=C=CCC(=N)C[SiH3] | +6.8 |
| C/C=C/C[SiH2]CC#N | -32.1 |
| C=C=NC(C=C)C[SiH3] | +10.8 |
| C=C=CC/N=C/C[SiH3] | +15.2 |

C=CC=C.COC(=O)CC#N

| product | reaction energy (kcal/mol) |
|---|---|
| C=CC(C)N=C=CC(=O)OC | +0.6 |
| C=CCCN=C=CC(=O)OC | +2.7 |
| C=C=CCC(O)(CC#N)OC | +10.7 |

C=CC=C.CCC#N

| product | reaction energy (kcal/mol) |
|---|---|
| CCC1=NCC=CC1 | -20.5 |
| C=CC(C)N=C=CC | +9.7 |
| C/C=C\CC(C)C#N | -22.0 |
| C=C=CCC(=N)CC | +7.2 |
| C=CCCN=C=CC | +11.7 |
| C=C[C@H](C)[C@@H](C)C#N | -21.8 |

C#CCC#N.C=CC=C

| product | reaction energy (kcal/mol) |
|---|---|
| N#CCC1=CCC=CC1 | -63.6 |
| C#CCC1=NCC=CC1 | -25.9 |
| C=CC(C)C=C=CC#N | -26.7 |
| C#CCC(=N)CC=C=C | +3.4 |

C=CC=C.N#CCCF

| product | reaction energy (kcal/mol) |
|---|---|
| FCCC1=NCC=CC1 | -23.0 |
| C=CC(C)N=C=CCF | +7.5 |
| C=CCCN=C=CCF | +9.4 |
| C/C=C\CC(F)CC#N | -25.3 |
| C=C=CC/N=C/CCF | +14.0 |

C=CC=C.C[Si](C)(C)CC#N

| product | reaction energy (kcal/mol) |
|---|---|
| C=C[C@H](C)[C@@H](C#N)[Si](C)(C)C | -19.1 |
| C/C=C\CC[Si](C)(C)CC#N | -17.9 |
| C=C/C=C/C(=N)C[Si](C)(C)C | -7.9 |